Partners for CC(=C=O)C=O: lowest computed barriers found (electronic energies, gas phase; relative to separate molecules)

| partner | products | barrier (kcal/mol) | reaction energy (kcal/mol) |
|---|---|---|---|
| hydroxyborane | C/C(C=O)=C/OBO | 1.6 ± 0.6 | -52.4 ± 0.6 |
| ozone | CC1(C=O)OOOC1=O | 8.1 ± 0.4 | -62.2 ± 0.4 |
| formonitrile oxide | C/C(=C/O)C(=O)C#[N+][O-] | 13.1 ± 0.7 | -24.6 ± 0.6 |
| methyl vinyl ether | COC1CC(=O)C(C)=CO1 | 17.3 ± 0.4 | -36.4 ± 0.4 |
| hydrazoic acid | CC(=C=O)C(O)N=[N+]=[N-] | 21.9 ± 0.7 | -4.7 ± 0.6 |
| imidazole | CC(=C=O)C(=O)C1CNC=N1 | 34.5 ± 0.8 | -9.9 ± 0.8 |